Calculated relative energies of isomers, kcal/mol (gas phase, no zero-point energy; best shapes found; machine-learned potential, ±0.6 kcal/mol)

CC(=O)C(=O)NOC=N < CC(=O)C1=NOCNO1 < C=NO/C(=N\O)C(C)=O < C=NOC(N=O)C(C)=O
0.0, 42.8, 46.8, 65.4

O=C1CN=C(CO)O1 < O=C1C=NC(CO)O1 < O=C=CNC(=O)CO < O=C=CN/C(O)=C\O
0.0, 4.9, 19.7, 48.0

C=C/C(S)=C(\O)C(=C)C < C=C=C(S)C(O)C(=C)C < C#C[C@]1(S)[C@H](O)C1(C)C < C=C(C)C(O)C1=C(C)S1
0.0, 17.0, 26.5, 27.4

N#CN1CSC1 < N#CCN1CS1 < C=[N+](C#N)C[S-]
0.0, 4.2, 31.7

C=N/N=C(/CC)OC(C)=O < C=N/N=C(\CC)OC(C)=O < C/C=C(/N=N\C)OC(C)=O
0.0, 1.2, 19.5

CC1=NO[C@H]2C[C@@]12Br < CC1=C(Br)C=CON1 < C=C/C(Br)=C(/C)N=O < C=C1NO[C@H]2C[C@@]12Br
0.0, 4.0, 13.8, 19.7

O=C1C[C@H]2CO[C@H]2S1 < O=C[C@@H]1C[C@@H]1C(O)=S < OC1=C[C@H]2CO[C@H]2S1 < OC(=S)C=C1COC1 < OC(=S)/C=C\C1CO1 < OC(=S)CC1=COC1 < O=C=C[C@H]1CO[C@H]1S
0.0, 7.7, 18.8, 23.1, 24.8, 28.9, 31.1

CNC=C=CC(=O)S < CNC=C=CC(O)=S < C/N=C/C1=CC1(O)S
0.0, 2.8, 32.8

O=C1OC(Cl)CCS1 < O=CSCCC(=O)Cl < O=C(O)SC/C=C/Cl < O=CCCSC(=O)Cl < O=C(O)SC/C=C\Cl < O=COC(Cl)CC=S < C=CC(Cl)OC(O)=S
0.0, 0.3, 3.4, 4.6, 5.2, 17.5, 22.6

CC(C=O)/C(N)=C/P < CC1=C(N)C(P)CO1 < C=C(CO)/C(N)=C/P < CO/C(C)=C(\N)C=P < CC1(/C(N)=C/P)CO1
0.0, 3.5, 10.3, 16.5, 17.3